Isomers, calculated energies in kJ/mol (gas phase, no zero-point energy; best shapes found; ±2 kJ/mol)

isomer,energy
C[C@@]12CN[C@@H](ON1)O2,0
CC(=O)C/N=C/ON,22
C=C1CNC(ON)O1,49
C=C(O)C/N=C/ON,65

isomer,energy
C=Nc1p[nH]cc1C,0
CC1=CNP2CN=C12,164
CC1=CN=P2=C1NC2,169
CC1=C2N=CP2NC1,204